Computed activation energies (electronic energies, gas phase; relative to separate molecules; closed-shell steps only)

Start: CC1(CO)CCCOC1
1. C=CCC(C)(CO)CO; barrier 89.4 ± 0.4 kcal/mol
2. CCCC(C)(C=O)CO; barrier 91.3 ± 2.0 kcal/mol
3. CC(C)(CO)CCC=O; barrier 91.9 ± 2.0 kcal/mol
4. C=O.CC1CCCOC1; barrier 97.9 ± 0.4 kcal/mol
5. CC1(O)CCCOCC1; barrier 104.6 ± 0.4 kcal/mol
Start: CNCC(=O)CS
1. CNCC1(O)CS1; barrier 36.7 ± 0.5 kcal/mol
2. CNC/C(O)=C\S; barrier 65.9 ± 0.5 kcal/mol
3. C=S.CNCC=O; barrier 70.0 ± 2.1 kcal/mol
4. CNC.O=C1CS1; barrier 72.3 ± 0.5 kcal/mol
5. C=NC.CS.[C-]#[O+]; barrier 81.0 ± 0.5 kcal/mol
Start: C#CC1=NC(C)C=C1
1. C#CC1=CCC(C)=N1; barrier 26.5 ± 0.6 kcal/mol
2. C#Cc1ccc(C)[nH]1; barrier 32.6 ± 0.6 kcal/mol
3. C#CC1=CC(C)C=N1; barrier 42.1 ± 0.6 kcal/mol
4. C#Cc1cccn1C; barrier 51.4 ± 0.6 kcal/mol
Start: COP(=O)(OC)C1CCCC1
1. COP(O)(OC)=C1CCCC1; barrier 67.8 ± 0.8 kcal/mol
2. COP1(O)(OC)C2CCCC21; barrier 72.8 ± 0.8 kcal/mol
3. COP1(O)(OC)C2CCC1C2; barrier 78.4 ± 0.8 kcal/mol
4. C=CCCC=P(O)(OC)OC; barrier 91.0 ± 0.8 kcal/mol
5. COP(=O)(O)C1CCCC1C; barrier 94.3 ± 0.8 kcal/mol
Start: C=C1CSSC1.N=C1CNN1
1. CC1(NC2=NNC2)CSSC1; barrier 32.7 ± 0.8 kcal/mol
2. C1NN=C1NCC1CSSC1; barrier 38.2 ± 0.8 kcal/mol
3. CC1(NC2=CNN2)CSSC1; barrier 46.0 ± 0.8 kcal/mol
4. C1=C(NCC2CSSC2)NN1; barrier 51.1 ± 0.8 kcal/mol
Start: CC/C=C(/C)C(C)(C)NC
1. C=C(C)/C(C)=C\CC.CN; barrier 69.9 ± 0.7 kcal/mol
Start: C#CC(C)(F)F.PC1CCO1
1. C=C(PC1CCO1)C(C)(F)F; barrier 51.4 ± 2.1 kcal/mol
Start: C#CO[C@@]1(C)C[C@H]1C
1. C=C1CC1C.C=C=O; barrier 41.4 ± 0.3 kcal/mol
2. C=C=O.CC1=CC1C; barrier 44.1 ± 0.3 kcal/mol
3. C/C=C(/C)CC=C=O; barrier 46.4 ± 0.3 kcal/mol
4. C=C(C)C(C)C=C=O; barrier 47.3 ± 0.3 kcal/mol